Easiest reactions found, calculated (gas phase, electronic energies; relative to separate molecules; products apart, ions in contact; closed-shell steps only; from a machine-learned potential)

Start: CC(Br)C1(C)CCC1

| product | barrier (kcal/mol) | reaction energy (kcal/mol) | kind |
|---|---|---|---|
| C[C@H]1CCC[C@@]1(C)Br | 50 ± 1 | -17 ± 1 |  |
| Br.C=CC1(C)CCC1 | 52 ± 1 | 25 ± 1 | loss of hydrogen bromide |
| CCC/C(C)=C(/C)Br | 69 ± 2 | -3 ± 1 |  |
| C=C(CCC)C(C)Br | 103 ± 1 | -2 ± 1 |  |

---

Start: C/C=C(/CF)CCO

| product | barrier (kcal/mol) | reaction energy (kcal/mol) | kind |
|---|---|---|---|
| C=C(CC)CF.C=O | 47 ± 1 | 21 ± 1 | loss of formaldehyde |
| C=C/C(=C\C)CF.O | 68 ± 1 | 10 ± 1 | loss of water |
| C=CC(=C)CCO.F | 73 ± 1 | 10 ± 1 | loss of hydrogen fluoride |
| C[C@H]1OCC[C@H]1CF | 74 ± 1 | -10 ± 1 |  |
| C=CC(=C)CF.CO | 77 ± 2 | 26 ± 1 | loss of methanol |

---

Start: NCO/C(=C/S)CO

| product | barrier (kcal/mol) | reaction energy (kcal/mol) | kind |
|---|---|---|---|
| C=N.O=C(CO)CS | 34 ± 1 | 5 ± 1 |  |
| C=C(C=S)OCN.O | 35 ± 1 | 8 ± 1 | loss of water |
| NCOC1(CS)CO1 | 59 ± 1 | 8 ± 1 |  |
| NCO/C(C=S)=C/O.[H][H] | 62 ± 1 | 31 ± 1 | loss of hydrogen |

---

Start: CNC/C=C/Cl.S=C1[C@H]2N[Si@@H]12

| product | barrier (kcal/mol) | reaction energy (kcal/mol) | kind |
|---|---|---|---|
| CNC[C@H](CCl)SC1=[Si]2N[C@@H]12 | 20 ± 1 | -46 ± 1 | addition |

---

Start: CC(C)C(Cl)/C(Cl)=C\CF

| product | barrier (kcal/mol) | reaction energy (kcal/mol) | kind |
|---|---|---|---|
| CC(C)/C=C(Cl)/C=C\F.Cl | 49 ± 1 | 16 ± 1 | loss of hydrogen chloride |
| CC(C)/C=C(Cl)\C=C\F.Cl | 55 ± 1 | 14 ± 1 | loss of hydrogen chloride |
| CC(C)=C/C(Cl)=C\CF.Cl | 58 ± 1 | 14 ± 1 | loss of hydrogen chloride |
| C=CC.FCC/C(Cl)=C/Cl | 61 ± 1 | 25 ± 1 | loss of propene |
| C=CC.FCC/C(Cl)=C\Cl | 64 ± 1 | 26 ± 1 | loss of propene |
| C=C[C@](F)(Cl)[C@@H](Cl)C(C)C | 64 ± 1 | 0 ± 1 | [1,3] shift of a group |
| C=C/C(Cl)=C(\Cl)C(C)C.F | 67 ± 1 | 7 ± 1 | loss of hydrogen fluoride |
| C=C=C(Cl)C(Cl)C(C)C.F | 75 ± 1 | 23 ± 1 | loss of hydrogen fluoride |

---

Start: NC1=COC(PO)CC1

| product | barrier (kcal/mol) | reaction energy (kcal/mol) | kind |
|---|---|---|---|
| NC(C=O)CC/C=P/O | 40 ± 1 | 2 ± 1 |  |
| N[C@]12CC[C@H](OC1)P2O | 47 ± 1 | -8 ± 1 |  |
| C=C(N)C=O.C=CPO | 49 ± 1 | 22 ± 1 | retro-[4+2] cycloaddition |
| N/C(=C/O)CC/C=P/O | 59 ± 1 | 9 ± 1 |  |
| NC1=COC(=P)CC1.O | 70 ± 1 | 27 ± 1 | loss of water |
| N=C1CCC(PO)OC1 | 70 ± 1 | 1 ± 1 | [1,3] hydrogen shift |
| N/C(=C/O)C/C=C\PO | 70 ± 2 | 13 ± 1 |  |

---

Start: C/C=C(\C)N[SiH](C)CO

| product | barrier (kcal/mol) | reaction energy (kcal/mol) | kind |
|---|---|---|---|
| CC[C@]1(C)N[Si@@H](C)CO1 | 43 ± 1 | -10 ± 1 |  |
| CC/C(C)=N/[SiH](C)CO | 66 ± 1 | -1 ± 1 | [1,3] hydrogen shift |
| C[C@H]1N[Si@H](C)CO[C@@H]1C | 71 ± 1 | -8 ± 1 |  |
| C/C=C(C)/[NH+]=[Si-]/C.C=O.[H][H] | 73 ± 1 | 64 ± 1 |  |
| C.CC=C=N[SiH](C)CO | 106 ± 1 | 23 ± 1 | loss of methane |
| C.CC#CN[SiH](C)CO | 113 ± 2 | 35 ± 1 | loss of methane |

---

Start: CC1CCC=N1.N=C1C=C=NC1

| product | barrier (kcal/mol) | reaction energy (kcal/mol) | kind |
|---|---|---|---|
| CC1=N[C@H]([C@H]2C=NCC2=N)CC1 | 7 ± 2 | -89 ± 2 | addition |
| C[C@H]1CC[C@H](C2=CC(=N)C=N2)N1 | 19 ± 2 | -79 ± 2 | addition |
| CC1CC=C[N-]1.N=C1CC#[N+]C1 | 20 ± 2 | -4 ± 2 | hydrogen transfer between molecules |

---

Start: C=CC(S)=C=N

| product | barrier (kcal/mol) | reaction energy (kcal/mol) | kind |
|---|---|---|---|
| C/C=C(/S)C#N | 39 ± 1 | -25 ± 1 | [1,5] hydrogen shift |
| C/C=C1\SC1=N | 40 ± 1 | 0 ± 1 |  |
| C=CC([S-])=C=[NH2+] | 41 ± 1 | 18 ± 1 | [1,4] hydrogen shift |
| C=CC(=S)C=N | 50 ± 2 | -9 ± 1 | [1,3] hydrogen shift |
| C=CC(=S)C#N.[H][H] | 55 ± 1 | 10 ± 1 | loss of hydrogen |

---

Start: N=C(/N=C1\NO1)SNO

| product | barrier (kcal/mol) | reaction energy (kcal/mol) | kind |
|---|---|---|---|
| N=c1nc([O-])[nH][s+]1NO | 5 ± 1 | -49 ± 1 | [1,5] shift of a group |
| N=O.Nc1nc(=O)[nH]s1 | 21 ± 1 | -59 ± 1 |  |

---

Start: O=C1CC(Cl)(Cl)O1

| product | barrier (kcal/mol) | reaction energy (kcal/mol) | kind |
|---|---|---|---|
| O=C(Cl)CC(=O)Cl | 38 ± 1 | -15 ± 1 |  |
| C=C(Cl)Cl.O=C=O | 42 ± 1 | -13 ± 1 | retro-[2+2] cycloaddition |
| OC1=CC(Cl)(Cl)O1 | 93 ± 1 | 32 ± 1 | [1,3] hydrogen shift |

---

Start: C/C(Br)=C1/COCC1C

| product | barrier (kcal/mol) | reaction energy (kcal/mol) | kind |
|---|---|---|---|
| Br.C=C=C1COCC1C | 62 ± 1 | 35 ± 1 | loss of hydrogen bromide |
| C=C([C@@H](C)Br)[C@H](C)C=O | 76 ± 2 | -1 ± 1 |  |